Computed reactant, transition state and product (gas phase, no zero-point energy; from a machine-learned potential, ±0.6 kcal/mol)

CC(C)C1(C#CF)CN1 → CC(C)C1=C=C(F)NC1 ([1,3] shift of a group)

Reactant (Å):
C -0.5 1.5 -1.1
C -0.0 0.8 0.2
C -1.1 0.7 1.2
C 0.6 -0.6 -0.1
C 1.3 -1.1 1.1
C 1.9 -1.5 2.0
F 2.5 -2.0 3.0
C -0.0 -1.6 -1.0
N 1.2 -0.9 -1.4
H -1.2 0.9 -1.6
H -1.0 2.4 -0.8
H 0.3 1.7 -1.8
H 0.8 1.4 0.6
H -0.8 0.2 2.1
H -1.5 1.6 1.4
H -2.0 0.1 0.8
H -0.9 -1.2 -1.5
H 0.0 -2.6 -0.8
H 1.1 -0.2 -2.0

Transition state (Å), 46.7 kcal/mol above it:
C -0.5 1.3 -1.1
C -0.2 0.8 0.3
C -1.5 0.9 1.2
C 0.4 -0.6 0.3
C 0.9 -1.1 1.6
C 2.0 -1.5 1.0
F 3.2 -2.0 1.0
C 0.1 -1.6 -0.7
N 1.5 -1.0 -0.6
H -1.3 0.8 -1.6
H -0.8 2.4 -1.1
H 0.4 1.3 -1.8
H 0.5 1.5 0.7
H -1.2 0.5 2.2
H -1.9 1.9 1.2
H -2.2 0.2 0.7
H -0.5 -1.3 -1.6
H 0.0 -2.6 -0.4
H 1.7 -0.4 -1.4

Product (Å), at -21.2 kcal/mol:
C -1.1 1.5 -0.7
C -0.5 0.9 0.5
C -1.6 0.2 1.3
C 0.6 0.0 0.3
C 1.7 -0.2 1.1
C 2.4 -1.2 0.4
F 3.5 -1.7 0.7
C 0.6 -0.9 -1.0
N 1.9 -1.6 -0.7
H -1.5 0.8 -1.4
H -1.9 2.2 -0.5
H -0.3 2.1 -1.3
H -0.2 1.7 1.2
H -1.2 -0.2 2.2
H -2.5 0.8 1.5
H -2.0 -0.7 0.7
H 0.7 -0.3 -1.9
H -0.2 -1.6 -1.0
H 2.3 -2.3 -1.3

Changing bonds at start, saddle and product (Å; atoms numbered as listed): C4–N9 1.47, 1.53, 2.28; C6–N9 3.52, 1.83, 1.33